Computed reactions, easiest found (electronic energies, gas phase; products apart; machine-learned potential, ±0.6 kcal/mol)

**NC(O)(CCl)CCF**
- N.O=C(CCl)CCF: activation energy 40.1 kcal/mol, ΔE = 10.6 kcal/mol
- N/C(=C\CF)CCl.O: activation energy 55.9 kcal/mol, ΔE = 14.0 kcal/mol
- N=C(CCl)CCF.O: activation energy 57.4 kcal/mol, ΔE = 12.5 kcal/mol
- N/C(=C\Cl)CCF.O: activation energy 59.0 kcal/mol, ΔE = 12.1 kcal/mol
- Cl.N=C(O)CCCF: activation energy 61.4 kcal/mol, ΔE = 3.0 kcal/mol
- C=CC(N)(O)CCl.F: activation energy 61.5 kcal/mol, ΔE = 12.0 kcal/mol
- CCF.N=C(O)CCl: activation energy 97.5 kcal/mol, ΔE = 10.2 kcal/mol